Addition, calculated (electronic energies, gas phase; relative to separate molecules; closed-shell steps only)

barrier, reaction energy in kJ/mol
FC(F)(F)OCBr.O=[O+][O-] → OOOC(Br)OC(F)(F)F: 128 ± 9, -191 ± 3
C=P.CC(=O)NCBr → C/C(=N/CBr)OCP: 201 ± 2, 25 ± 2
C=CC(=C)OC.FC(F)(F)CBr → C=C[C@H](C[C@@H](Br)C(F)(F)F)OC: 370 ± 4, -68 ± 4
C=COC.OCCCBr → COCCOCCCBr: 281 ± 3, -44 ± 3
CC#CCBr.Oc1ccccc1 → C/C=C(\CBr)C1C=CC=CC1=O: 143 ± 4, -76 ± 4
BrCc1ccco1.C=CO → OCCC1C=CO/C1=C\Br: 210 ± 3, -9 ± 3
BO.FC(F)(F)c1ccc(CBr)cc1 → OBC1C=C(CBr)CC=C1C(F)(F)F: 185 ± 4, -12 ± 4
C#CCBr.C=CN(C)C → CC(C=C=CBr)N(C)C: 140 ± 3, -91 ± 3
C=CC(=C)C.CS(=O)(=O)CBr → C=CC(C)COS(=C)(=O)CBr: 291 ± 4, 151 ± 3
CO.O=C(O)CBr → COC(O)(O)CBr: 162 ± 2, -17 ± 2